Calculated barriers for different R in [R]CS(=O)(=O)Cl with methyl vinyl ether (addition) (electronic energies, gas phase; relative to separate molecules; closed-shell steps only; lowest routes found; machine-learned potential, ±0.8 kcal/mol)

R = isopropyl: C=COC.CC(C)CS(=O)(=O)Cl → COCCOS(=O)(Cl)=CC(C)C

| R | barrier (kcal/mol) | reaction energy (kcal/mol) |
|---|---|---|
| phenyl | 62.5 | +32.8 |
| chloro | 62.9 | +34.6 |
| amino | 66.2 | +34.4 |
| isopropenyl | 66.2 | +31.8 |
| oxiranyl | 70.0 | +33.1 |
| H | 71.5 | +34.9 |
| isopropyl | 73.2 | +36.7 |